Calculated relative energies of isomers, kcal/mol (electronic energies, gas phase; best shapes found)

isomer,energy
N#C/N=C\C=C=C=C=O,0
N#C/N=C/C=C=C=C=O,0
N#CN1[C@@H]2C(=C=C=O)[C@@H]21,53 ± 1

---

isomer,energy
FC/C(=N/S)C1=CC1,0
FCC(N=S)=C1CC1,1 ± 2
FC/C(=[NH+]/[S-])C1=CC1,3 ± 1
FCC(NS)=C1C=C1,16 ± 1

---

isomer,energy
C=NNCP=S,0
C1SP2CNN12,11 ± 1
SCN1NC=P1,16 ± 1
[S-]C[N+]1=PCN1,39 ± 1
[CH-]1SP2C[NH2+]N12,69 ± 1

---

isomer,energy
C[SiH2]C1(O)CCOC1=O,0
C[SiH2][C@@H]1CO[C@]1(O)C=O,32 ± 1
C[SiH2]CCOC(O)=C=O,52 ± 1
C[SiH]1CC[O+]1/C(O)=C/[O-],68 ± 1